Addition: 6 computed examples (gas phase, electronic energies; relative to separate molecules; closed-shell steps only; ±0.8 kcal/mol)

(barrier, reaction energy; kcal/mol)
F.O=Cc1ccccn1 | O=C[C@@H]1N=CC=C[C@H]1F | 66.8 | 25.0
CBC.CP(C)c1ccccn1 | CBCC1(P(C)C)C=CCC=N1 | 62.9 | 9.6
C=Cc1ccccn1.NN | C=CC1=NC(NN)C=CC1 | 47.9 | 7.6
CBC.c1ccc(-c2cccs2)nc1 | CB(C)C1C=CCC(c2cccs2)=N1 | 38.1 | -2.9
Br.CS(=O)c1ccccn1 | CS(=O)C1(Br)CC=CC=N1 | 44.9 | 12.7
CCc1ccccn1.CS | CCC1=CCC=CN1SC | 65.1 | 18.1